Computed barriers and reaction energies (electronic energies, gas phase; relative to separate molecules; ±4 kJ/mol)

CC(C)=C=[C:1]=[S:2].FC(C(P)=[CH2:3])=[S:4] → CC(C)=C=[C:1]1[S:2][S:4]C(F)=C(P)[CH2:3]1 ([4+2] cycloaddition): formed C1–C3, S2–S4; barrier 49 kJ/mol, reaction energy -134 kJ/mol

C[C:1](C)=[C:2]=C=S.FC(C(P)=[CH2:3])=[S:4] → C[C:1]1(C)[C:2](=C=S)[S:4]C(F)=C(P)[CH2:3]1 ([4+2] cycloaddition): formed C1–C3, C2–S4; barrier 58 kJ/mol, reaction energy -173 kJ/mol

CC(=C=C=[S:2])[CH3:1].FC(C(P)=[CH2:3])=[S:4] → CC(C#C[S:2][S:4]/C(F)=C(/P)[CH3:3])=[CH2:1] (addition): broken C1–H5; formed S2–S4, H5–C3; barrier 113 kJ/mol, reaction energy -59 kJ/mol